Computed reactions and their energies (electronic energies, gas phase; reactants and products apart; closed-shell steps only; machine-learned potential, ±0.6 kcal/mol)

COCOCC(C)C.P

| product | reaction energy (kcal/mol) | kind |
|---|---|---|
| C.CC(C)COCOP | -19.0 |  |
| CC(C)COP.COC | -9.7 |  |